Computed reactions, easiest found (gas phase, no zero-point energy; reactants and products apart; closed-shell steps only)

reaction, barrier, reaction energy (kJ/mol)
C=C(C)C(S)(CN)C(=C)Br>>C=C(Br)C1(CN)SC1(C)C  209 ± 3  -37 ± 3
C=C(C)C(S)(CN)C(=C)Br>>C=C(Br)C(S)=C(C)C.C=N  211 ± 3  81 ± 3
C=C(C)C(S)(CN)C(=C)Br>>C=C(C)C(=S)C(=C)Br.CN  278 ± 9  84 ± 3
C=C(C)C(S)(CN)C(=C)Br>>C=C(Br)C(=S)CN.C=CC  314 ± 3  89 ± 3
C=C(C)C(S)(CN)C(=C)Br>>C=C(C)C(=S)CN.C=CBr  340 ± 3  87 ± 3
C=C(C)C(S)(CN)C(=C)Br>>C=C(Br)C1(S)CNC1(C)C  394 ± 3  21 ± 3
C=C(C)C(S)(CN)C(=C)Br>>C=C(Br)[C@@]1(S)CNC[C@H]1C  419 ± 3  -33 ± 3
C#CC1CC1.[SiH4]>>[SiH3]/C=C/C1CC1  220 ± 2  -179 ± 2
C#CC1CC1.[SiH4]>>C=C([SiH3])C1CC1  228 ± 2  -175 ± 2
C#CC1CC1.[SiH4]>>[H][H].[SiH3]C#CC1CC1  290 ± 2  -21 ± 2
C#CC1CC1.[SiH4]>>C#CC1([SiH3])CC1.[H][H]  314 ± 2  16 ± 2
C#CC1CC1.[SiH4]>>C#C[C@@H]1C[C@@H]1[SiH3].[H][H]  319 ± 2  19 ± 2
C#CP(C)C.CO>>CO/C=C/P(C)C  193 ± 2  -133 ± 2
C#CP(C)C.CO>>C=C(OC)P(C)C  218 ± 2  -127 ± 2
C=CC(=O)CCC(=O)C1CCC1>>C=CC1=CCC(O)(C2CCC2)O1  182 ± 2  22 ± 2
C=CC(=O)CCC(=O)C1CCC1>>C1=C2CCC(C3CCC3)(OC1)O2  228 ± 2  131 ± 2
C=CC(=O)CCC(=O)C1CCC1>>CC1OC(C2CCC2)=CCC1=O  235 ± 2  0 ± 2
C=CC(=O)CCC(=O)C1CCC1>>C=C[C@@]1(O)C[C@H]1C(=O)C1CCC1  243 ± 9  86 ± 2
C=CC(=O)CCC(=O)C1CCC1>>C=C/C(O)=C/CC(=O)C1CCC1  296 ± 2  39 ± 2
C#CN(C)C.CS>>CSC[C]N(C)C  109 ± 2  -33 ± 2
C#CN(C)C.CS>>[CH-]=C(SC)[NH+](C)C  157 ± 2  69 ± 2
C#CN(C)C.CS>>C=C(SC)N(C)C  234 ± 2  -176 ± 2
COC(=O)CCC(=O)C(C)C>>COC1(O)CC=C(C(C)C)O1  207 ± 2  82 ± 2
COC(=O)CCC(=O)C(C)C>>COC1(O)CCC(=C(C)C)O1  230 ± 2  81 ± 2
COC(=O)CCC(=O)C(C)C>>COC(=O)C/C=C(\O)C(C)C  303 ± 2  39 ± 2
COC(=O)CCC(=O)C(C)C>>C=CC.COC(=O)CCC=O  367 ± 2  132 ± 2
COC(=O)CCC(=O)C(C)C>>COC(=O)CCC(C)C.[C-]#[O+]  424 ± 9  35 ± 2
C=C(N)CC=C=CC>>CC#C[C@@H]1C[C@@]1(C)N  200 ± 2  29 ± 2
C/C=C(OCO)\C(CN)=N\C>>C=O.CCC(=O)/C(CN)=N/C  146 ± 3  3 ± 3
C/C=C(OCO)\C(CN)=N\C>>C/C=C(O)\C(CN)=N\C.C=O  205 ± 3  44 ± 3
CC1=CC1N=C=O>>CC1=CC1OC#N  144 ± 2  90 ± 2
CC1=CC1N=C=O>>CC1=CC(=O)N=C1  184 ± 2  -131 ± 2
CC1=CC1N=C=O>>CC1=CC=NC1=O  189 ± 2  -132 ± 2
CC1=CC1N=C=O>>C=C1C=C1.N=C=O  206 ± 2  118 ± 2
O=CCCC(=O)c1ccc(C(F)(F)F)cc1>>OC1(c2ccc(C(F)(F)F)cc2)CC=CO1  185 ± 5  29 ± 5
O=CCCC(=O)c1ccc(C(F)(F)F)cc1>>O=C1CC=COC12C=CC(C(F)(F)F)=CC2  279 ± 5  134 ± 5
O=CCCC(=O)c1ccc(C(F)(F)F)cc1>>O=CC/C=C(\O)c1ccc(C(F)(F)F)cc1  305 ± 5  36 ± 5
O=CCCC(=O)c1ccc(C(F)(F)F)cc1>>C=CC(=O)c1ccc(C(F)(F)F)cc1.C=O  339 ± 5  140 ± 5
CC#COC(C)(N)P>>CC(=N)P.CC=C=O  68 ± 2  -54 ± 2
CC#COC(C)(N)P>>CC(N)=P.CC=C=O  83 ± 2  -73 ± 2
CC#COC(C)(N)P>>C=C(N)P.CC=C=O  103 ± 2  -38 ± 2
CC#COC(C)(N)P>>CC#CO.CC(N)=P  129 ± 2  48 ± 2
COC(CN)C(C)(C)O>>CC(C)(O)/C=C\N.CO  292 ± 3  52 ± 3
COC(CN)C(C)(C)O>>CC(C)(O)/C=C/N.CO  296 ± 3  61 ± 3
COC(CN)C(C)(C)O>>CO[C-](C[NH3+])C(C)(C)O  297 ± 3  284 ± 3
COC(CN)C(C)(C)O>>C=C(C)C(CN)OC.O  300 ± 3  72 ± 3
COC(CN)C(C)(C)O>>C.COC(CN)C(C)=O  367 ± 3  44 ± 3
COC(CN)C(C)(C)O>>C=C(C)O.COCCN  479 ± 3  99 ± 3